Computed reactions, easiest found (gas phase, no zero-point energy)

# C/C(N)=C(/C)C1CO1
→ C=C(N)/C(C)=C\CO: reaction energy -10.3 ± 0.6 kcal/mol   barrier 37.6 ± 0.6 kcal/mol
→ CC1=CCOC1(C)N: reaction energy -25.8 ± 0.6 kcal/mol   barrier 43.6 ± 0.6 kcal/mol  ([1,3] shift of a group)
→ C/C(N)=C(/C)CC=O: reaction energy -20.9 ± 0.6 kcal/mol   barrier 43.9 ± 2.1 kcal/mol
→ CC(=N)/C(C)=C/CO: reaction energy -14.9 ± 0.6 kcal/mol   barrier 48.9 ± 0.6 kcal/mol
→ C/C(=C/C=O)C(C)N: reaction energy -18.2 ± 0.6 kcal/mol   barrier 50.0 ± 0.6 kcal/mol
→ C=C(N)/C(C)=C/CO: reaction energy -10.5 ± 0.6 kcal/mol   barrier 52.3 ± 0.6 kcal/mol
→ CC(=O)/C(C)=C(\C)N: reaction energy -31.9 ± 0.6 kcal/mol   barrier 64.6 ± 2.1 kcal/mol